Loss of ammonia: 6 computed examples (gas phase, no zero-point energy; products apart; closed-shell steps only; ±2 kJ/mol)

(barrier, reaction energy; kJ/mol)
CSNC(N)C#N → CS/N=C/C#N.N: 219, 45
CC#CC(N)(O)ON → CC#CC(=O)ON.N: 173, -5
CNC(N)(CC=O)C(C)C → C/N=C(\CC=O)C(C)C.N: 252, 44
CC(N)S[SiH2]C(C)(C)C → C=CS[SiH2]C(C)(C)C.N: 315, 75
C=C(NO)C(N)O → C=C(C=O)NO.N: 161, 31
C=C(C(=N)P)N(C)N → C=NC(=C)C(=N)P.N: 311, -33